Loss of hydrogen fluoride, calculated barrier and reaction energy (gas phase, no zero-point energy; products apart; closed-shell steps only; machine-learned potential)

barrier, reaction energy in eV
- CC/C=N\C(O)F → CC/C=N\C=O.F: 1.50 ± 0.02, +0.30 ± 0.02
- CSC[NH2+][B-](F)(F)F → CSCNB(F)F.F: 1.83 ± 0.02, +1.35 ± 0.02
- C=C1[C@](F)(S)[C@@H](F)[C@@]1(O)CC → C=C1C(=S)[C@@H](F)[C@@]1(O)CC.F: 1.94 ± 0.03, +0.27 ± 0.03
- C=C1COCC1(F)SC → C=[S+][C-]1COCC1=C.F: 2.27 ± 0.03, +1.78 ± 0.03
- C=C(C)[C@](F)(CC)[C@](C)(F)P → C=C(C)C(F)(CC)C(C)=P.F: 2.27 ± 0.03, +0.39 ± 0.03
- FC1CNCO1 → C1=COCN1.F: 2.47 ± 0.02, +0.97 ± 0.02
- CC1(F)CSNC1=O → Cc1cs[nH]c1=O.F: 2.50 ± 0.02, -0.02 ± 0.02
- F[C@H]1C[C@]2(F)C[C@]2(F)O1 → F.F[C@]12C=CO[C@@]1(F)C2: 2.56 ± 0.03, +0.72 ± 0.03
- C#CC(C)(C)CC(=O)F → C#CC(C)(C)C=C=O.F: 2.64 ± 0.03, +1.37 ± 0.03
- O=C(F)[C@H]1N[C@H]1F → F.O=C(F)C1C=N1: 2.76 ± 0.02, +0.83 ± 0.02
- C[C@H](N)[C@@](C)(F)Br → C/C(N)=C(/C)Br.F: 2.94 ± 0.02, +0.55 ± 0.02
- C=C1ONSCC1(F)CBr → C=C1ONSC/C1=C/Br.F: 3.07 ± 0.03, +0.69 ± 0.03
- C[C@]12C[C@@]1(F)NO[C@@]2(N)O → C[C@]12CC1=NO[C@@]2(N)O.F: 3.22 ± 0.03, +1.64 ± 0.03
- N=CC(F)(Cl)Br → ClC1(Br)C=N1.F: 3.32 ± 0.09, +1.44 ± 0.02
- F[C@H]1C[C@]2(F)C[C@]2(F)O1 → F.F[C@H]1CC2=C[C@]2(F)O1: 3.62 ± 0.03, +1.94 ± 0.03